Calculated relative energies of isomers, kJ/mol (electronic energies, gas phase; best shapes found; ±3 kJ/mol)

CCC(F)(C#N)C(F)(F)Cl < CCC(F)(F)C(F)(Cl)C#N < FC(F)(Cl)C1(F)[C]NCC1 < C[C@@H]1C(=N)[C@@]1(F)C(F)(F)Cl
0, 8, 136, 152